Calculated reactions, lowest barriers found (gas phase, no zero-point energy; reactants and products apart; ±0.03 eV)

{"reactant": "C[Si](C)(Cl)CCN.S", "reactions_ev": [{"product": "CCN.C[Si](C)(S)Cl", "barrier": 2.24, "reaction_energy": -0.67}, {"product": "C.C[Si](S)(Cl)CCN", "barrier": 2.59, "reaction_energy": -0.76}]}

* * *

{"reactant": "CP(C)C[Si](C)(C)Cl.S", "reactions_ev": [{"product": "C.CP(C)C[Si](C)(S)Cl", "barrier": 2.28, "reaction_energy": -0.71}, {"product": "C.CP(S)C[Si](C)(C)Cl", "barrier": 3.01, "reaction_energy": -0.5}, {"product": "CP(C)S.C[Si](C)(C)Cl", "barrier": 3.11, "reaction_energy": -0.41}]}

* * *

{"reactant": "C[Si](C)(Cl)CC(N)=O.S", "reactions_ev": [{"product": "C[Si](C)(Cl)CC(N)(O)S", "barrier": 1.31, "reaction_energy": 0.39, "type": "addition"}]}